[3+2] cycloaddition, calculated barrier and reaction energy (electronic energies, gas phase; relative to separate molecules; closed-shell steps only; from a machine-learned potential)

barrier, reaction energy in kcal/mol
C=C(C)[Si](C)(C)C.C=[N+](C)[O-] → CN1CC(C)([Si](C)(C)C)CO1: 14.3 ± 0.8, -28.3 ± 0.8
C=C/C=C\C(=C)C.[N-]=[N+]=N → C=C/C=C\C1(C)CNN=N1: 23.0 ± 0.7, -22.4 ± 0.7
C#[N+][O-].C=C(C)c1ccccc1 → CC1(c2ccccc2)CC=NO1: 12.2 ± 0.8, -46.0 ± 0.8
C=C(C)OC(F)(F)F.[N-]=[N+]=N → CC1(OC(F)(F)F)CN=NN1: 23.4 ± 0.8, -25.8 ± 0.8
C=C/C=C/S(C)(=O)=O.[N-]=[N+]=N → CS(=O)(=O)/C=C/C1CN=NN1: 20.7 ± 0.8, -19.9 ± 0.8
C=C/C=C/SC.O=[O+][O-] → CS/C=C/C1COOO1: 4.4 ± 0.7, -50.4 ± 0.6
C=C/C=C\C1CC1.C=[N+]=[N-] → C(=C/C1CCN=N1)/C1CC1: 12.6 ± 0.7, -35.0 ± 0.7
C=C/C=C\C(=O)O.C=[N+]=[N-] → C=C[C@@H]1CN=N[C@@H]1C(=O)O: 12.0 ± 0.7, -29.0 ± 0.7
C/C=C/c1ccc([N+](=O)[O-])cc1.O=[N+]([O-])O → C/C=C/C1=CC=C([N+](=O)[O-])[C@@H]2ON(O)O[C@H]12: 44.2 ± 1.1, 22.1 ± 1.1
C=C(C)c1ccc(OC)cc1.O=[O+][O-] → COc1ccc(C2(C)COOO2)cc1: 0.8 ± 0.6, -55.1 ± 0.6
C/C=C/NC(C)=O.C=[N+]=[N-] → C/C=C/NC1(C)N=NCO1: 31.1 ± 0.7, -7.2 ± 0.7
C=C/C=C/N.CN=[N+]=[N-] → C=C[C@@H]1[C@@H](N)N=NN1C: 22.8 ± 0.6, -23.6 ± 0.6
C=C(C)C.C=[O+][O-] → CC1(C)COOC1: 2.1 ± 0.3, -63.3 ± 0.3
C=C/C=C\B(O)O.O=[O+][O-] → C=C[C@@H]1OOO[C@@H]1B(O)O: 3.6 ± 0.7, -52.6 ± 0.7
C=C/C=C/Br.C=[N+](C)[O-] → CN1CCC(/C=C/Br)O1: 13.6 ± 0.6, -28.5 ± 0.6
C=C/C=C/N(C)C.CN=[N+]=[N-] → CN(C)/C=C/C1CN=NN1C: 23.4 ± 0.8, -25.1 ± 0.8
C=CC.CN=[N+]=[N-] → CC1CN=NN1C: 19.3 ± 0.5, -28.6 ± 0.5
C#[N+][O-].C=C/C=C/c1ccc(Cl)cc1 → Clc1ccc(/C=C/C2CC=NO2)cc1: 13.1 ± 1.0, -41.6 ± 1.0
C=C/C=C/S(C)(=O)=O.[N-]=[N+]=N → C=C[C@@H]1N=NN[C@H]1S(C)(=O)=O: 20.4 ± 0.8, -21.1 ± 0.8
C=C(C)S.O=[O+][O-] → CC1(S)COOO1: 2.5 ± 0.9, -55.4 ± 0.8
C=C/C=C/C#CC.C=[N+](C)[O-] → CC#C/C=C/C1CON(C)C1: 14.8 ± 0.8, -26.5 ± 0.8
C#[N+][O-].C=CC(=C)C → C=C(C)C1C=NOC1: 13.6 ± 0.6, -41.0 ± 0.6
C#[N+][O-].C=CC → CC1CC=NO1: 11.9 ± 0.5, -47.2 ± 0.4
C/C=C/[SiH3].O=[O+][O-] → C[C@@H]1OOO[C@H]1[SiH3]: 2.7 ± 0.8, -53.5 ± 1.0
C=C/C=C/C(=C)C.O=[O+][O-] → C=C[C@@H]1OOO[C@H]1C(=C)C: 3.7 ± 0.5, -49.0 ± 0.5